Computed barriers and reaction energies (gas phase, electronic energies; relative to separate molecules; machine-learned potential)

C=[C:1]=c1[nH]nnc1=[CH2:2].S=C=C1S[CH:3]1S → C=[CH:1]c1[nH]nnc1[CH2:2][C:3]1(S)SC1=C=S (addition): broken C3–H4; formed C1–H4, C2–C3; ΔE -65.5 ± 1.0 kcal/mol   barrier 24.8 ± 2.2 kcal/mol

C=C=c1[nH][n:1]nc1=[CH2:2].SC1SC1=[C:4]=[S:3] → C=C=C1N[N:1]2N=C1[CH2:2][S:3]/[C:4]2=C1/SC1S ([4+2] cycloaddition): formed N1–C4, C2–S3; ΔE 16.1 ± 1.0 kcal/mol   barrier 35.0 ± 1.0 kcal/mol